Easiest reactions found, calculated (electronic energies, gas phase; reactants and products apart; ±0.7 kcal/mol)

reaction, barrier, reaction energy (kcal/mol)
O=CBr.SC=C1COC1 >> Br.O=CSC=C1COC1  19.7  -6.5
O=CBr.SC=C1COC1 >> OC(Br)C1(C=S)COC1  25.5  -16.1
O=CBr.SC=C1COC1 >> O[C@H](Br)[C@@H](S)C1=COC1  32.7  -14.3
O=CBr.SC=C1COC1 >> S=CC1(OCBr)COC1  37.0  -3.8